Addition, calculated barrier and reaction energy (electronic energies, gas phase; relative to separate molecules; closed-shell steps only)

barrier, reaction energy in kcal/mol
- CC1=NC/1=N/CF.S=C1CC=C1S → C[C@@]1([C@@H]2CC(=S)C2=[SH+])N=C1[N-]CF: 14.4 ± 0.9, 8.4 ± 2.2
- C=CN/N=C\O.Clc1nnn[nH]1 → CC(N/N=C\O)n1nnc(Cl)n1: 18.3 ± 0.9, -29.9 ± 0.8
- CC(C)=C=S.OC1=C(Cl)SC1 → CC(C)C(=S)C1(Cl)SCC1=O: 19.1 ± 0.8, -38.5 ± 0.8
- FC1=CCN=N1.NOC1=CCP1 → NO[C@@H]1PC[C@H]1[C@@]1(F)C=CN=N1: 23.4 ± 0.8, -22.1 ± 0.8
- NC#CC(N)O.NC1=CCC=C1 → N=C=C([C@@H]1CCC=C1N)[C@H](N)O: 23.8 ± 0.8, -37.2 ± 0.8
- C=C=C=C(Cl)Cl.Cc1cn[nH]c1S → CC1(CC=C=C(Cl)Cl)C=NNC1=S: 25.3 ± 0.9, -25.7 ± 0.9
- CC1=C(C#N)N1.CCPN → CCP[NH2+]C1(C#N)N[C-]1C: 29.2 ± 0.7, 21.0 ± 0.7
- C/C=C1\CCS1.C=N/C(P)=C/O → C=N[C@@](P)(C=O)[C@@H](C)[C@@H]1CCS1: 34.5 ± 0.8, -23.8 ± 0.8
- C=C(S)N(C)O.ClC1N=CCO1 → CN(O)[C@@](C)(S)N1C=CO[C@@H]1Cl: 35.0 ± 0.8, -14.9 ± 0.8
- C1=NCON=C1.CN1[C@H](O)[C@@H]1O → CN1[C@H](O)[C@@H]1O[C@H]1C=NOCN1: 36.2 ± 0.9, -15.4 ± 0.8
- CN1OO/C1=N\C#CF.N=NC1CO1 → CN1OO[C@@]1(N=C=CF)/N=N\[C@@H]1CO1: 42.7 ± 1.0, -18.5 ± 1.0
- CC(Br)C(=O)Br.CC(O)C=C=N → C[C@H](Br)[C@](O)(Br)O[C@@H](C)C=C=N: 43.6 ± 0.8, -9.6 ± 0.8
- CC(F)C#CF.OCC(O)(S)Cl → C[C@@H](F)/C=C(\F)O[C@](S)(Cl)CO: 43.8 ± 0.8, -45.1 ± 0.8
- C[C@@H]1[C@H](S)[C@H]1Cl.N=C1CCC1=N → C[C@@H]1[C@H](S)[C@]1(Cl)NC1=C(N)CC1: 54.7 ± 2.2, -17.5 ± 0.8
- Bn1cccc1O.C#CC(N)Br → BN1[C@@H](N[C@H](Br)C#C)C=C[C@@H]1O: 61.9 ± 0.8, -5.0 ± 0.8